Lowest calculated barriers found (electronic energies, gas phase; reactants and products apart)

**C=CC(=C)C.C=CC(=O)CBr**

| product | reaction energy (eV) | barrier (eV) | kind |
|---|---|---|---|
| CC1=CCC(C(=O)CBr)CC1 | -1.91 ± 0.03 | 0.62 ± 0.03 | [4+2] cycloaddition |
| CC1=CCCC(C(=O)CBr)C1 | -1.90 ± 0.03 | 0.83 ± 0.03 | [4+2] cycloaddition |
| C=CC(=C)CC(C)C(=O)CBr | -1.05 ± 0.03 | 1.39 ± 0.03 | addition |
| C=CC(=C)COC(C=C)CBr | 0.04 ± 0.03 | 1.90 ± 0.04 | addition |

**C=C1COC1=O.Cn1[nH]ssn1F**

| product | reaction energy (eV) | barrier (eV) | kind |
|---|---|---|---|
| C=C(CO)C(=O)n1ssn(F)n1C | -0.56 ± 0.04 | 1.91 ± 0.04 |  |
| OC1=C(CCn2[nH]ssn2F)CO1 | 0.24 ± 0.04 | 3.13 ± 0.04 | addition |

**C1=CCC=C1.CC(=O)/C=C/B(O)O**

| product | reaction energy (eV) | barrier (eV) | kind |
|---|---|---|---|
| CC(=O)[C@@H]1[C@@H](B(O)O)[C@@H]2C=C[C@H]1C2 | -1.04 ± 0.04 | 0.53 ± 0.04 | [4+2] cycloaddition |
| CC(=O)CC(B(O)O)C1C=CC=C1 | -0.98 ± 0.04 | 1.21 ± 0.04 | addition |
| C=C(/C=C/B(O)O)OC1CC=CC1 | -0.16 ± 0.04 | 1.90 ± 0.04 | addition |
| CC(=O)/C(=C/B(O)O)C1C=CCC1 | -0.74 ± 0.04 | 1.97 ± 0.04 | addition |
| O=C(/C=C/B(O)O)CC1C=CCC1 | -0.75 ± 0.04 | 2.28 ± 0.04 | addition |

**CO/C=C/C(=O)C[N+](=O)[O-]**

| product | reaction energy (eV) | barrier (eV) | kind |
|---|---|---|---|
| CO[C@@H]1ON2CC(=O)[C@@H]1O2 | 0.22 ± 0.03 | 1.83 ± 0.03 |  |
| C=[N+]([O-])OC(C=C=O)OC | 1.20 ± 0.03 | 2.21 ± 0.03 | [3,3] sigmatropic shift |
| C=[N+]([O-])OC(=O)/C=C/OC | 0.52 ± 0.03 | 2.34 ± 0.03 | [1,3] shift of a group |
| C=[N+]([O-])O.COC=C=C=O | 2.07 ± 0.03 | 2.57 ± 0.03 |  |
| CO/C=C/C(=O)CON=O | 0.06 ± 0.03 | 2.89 ± 0.03 | [1,2] shift of a group |
| CC(C=O)C(=O)C[N+](=O)[O-] | -0.49 ± 0.03 | 3.32 ± 0.09 | [1,3] shift of a group |